Calculated reactions, lowest barriers found (electronic energies, gas phase; relative to the pair in contact; machine-learned potential, ±0.9 kcal/mol)

Start: COc1ccc(C2=CCC2)cc1.[Br-]
- COc1ccc(/[C-]=C/CCBr)cc1: barrier 54.3 kcal/mol, energy change +46.1 kcal/mol